Calculated reaction energies (gas phase, electronic energies; products apart; closed-shell steps only; machine-learned potential)

OB(O)OCCc1ccccc1

| product | reaction energy (kJ/mol) |
|---|---|
| OB1OCC[C@H]2C=CC=C[C@@H]2O1 | 135 ± 4 |
| OB(O)OCCC1=C=CC=CC1 | 330 ± 4 |

* * *

COC(O)=C=C(N)C(N)CCl

| product | reaction energy (kJ/mol) |
|---|---|
| CO.NC(=C=C=O)C(N)CCl | 4 ± 3 |
| C/C(C(=O)O)=C(\N)C(N)CCl | -224 ± 3 |
| CO.N/C(C#CO)=C(\N)CCl | 111 ± 3 |
| COC(O)C#CN.N=CCCl | 139 ± 3 |
| COC(O)=C=CN.N=CCCl | 112 ± 3 |

* * *

OB(O)OCS

| product | reaction energy (kJ/mol) |
|---|---|
| C=S.OB(O)O | 105 ± 2 |
| C=O.OB(O)S | 137 ± 2 |
| O=CS.OBO | 177 ± 2 |
| OB(O)OC=S.[H][H] | 97 ± 2 |